[1,3] hydrogen shift: 15 computed examples (gas phase, electronic energies; closed-shell steps only; machine-learned potential)

barrier, reaction energy in eV
BOC(CC)(CO)C(=N)O | BOC(CC)(CO)C(N)=O | 1.49 ± 0.03 | -0.76 ± 0.03
C[NH+]1[BH2-]C1N | CN1[BH2-]C1[NH3+] | 1.76 ± 0.02 | 1.33 ± 0.02
C=C=C=C(S)N=O | C=C=CC(=S)N=O | 2.07 ± 0.09 | -0.46 ± 0.02
CNC(C)(C)C(=C=S)NN | CNC(C)(C)/C(C=S)=N\N | 2.29 ± 0.03 | -0.62 ± 0.03
C=COC(=O)CC(C)=O | C=COC(=O)/C=C(\C)O | 2.67 ± 0.02 | 0.20 ± 0.02
C=COC(=O)CC(=O)O | C=CO/C(O)=C/C(=O)O | 2.96 ± 0.02 | 0.33 ± 0.02
N/N=C/c1ccc(C(F)(F)F)cc1 | N=NCc1ccc(C(F)(F)F)cc1 | 3.00 ± 0.04 | 0.43 ± 0.04
C[C@](O)(Cl)[C@@H]1C[C@H]1N | C[C@](O)(Cl)[C-]1C[C@H]1[NH3+] | 3.01 ± 0.02 | 2.87 ± 0.02
CS(=O)(=O)OCCC=O | C=S(=O)(O)OCCC=O | 3.04 ± 0.03 | 2.12 ± 0.03
CO[C@H]1C(=S)NO[C@@H]1C | COC1=C(S)NOC1C | 3.08 ± 0.03 | 0.73 ± 0.03
O=C1CCCC=C1O | OC1=CCCC=C1O | 3.20 ± 0.01 | 0.71 ± 0.01
C=COC(=O)CC(F)F | C=CO/C(O)=C/C(F)F | 3.32 ± 0.03 | 1.03 ± 0.03
C=COC(=O)CO | C=CO/C(O)=C\O | 3.39 ± 0.01 | 1.17 ± 0.01
C=CC(=O)OC(=O)F | C=C=C(O)OC(=O)F | 3.53 ± 0.02 | 1.51 ± 0.02
CC(=O)/C=N/N | C=C([O-])CN=[NH2+] | 3.62 ± 0.02 | 2.52 ± 0.09